Easiest reactions found, calculated (gas phase, no zero-point energy; products apart; ±0.8 kcal/mol)

C=C(C)NC(=O)S/C(O)=C\C
* C=C(C)N=C=O.CCC(O)=S, activation energy 40.8 kcal/mol   energy change +4.2 kcal/mol
* C/C=C(/O)S.C=C(C)N=C=O, activation energy 52.9 kcal/mol   energy change +19.9 kcal/mol
* C=C(C)NC(=O)SC(=O)CC, activation energy 54.1 kcal/mol   energy change -16.0 kcal/mol  ([1,3] hydrogen shift)
* C=C(C)NC(O)=S.CC#CO, activation energy 78.1 kcal/mol   energy change +50.5 kcal/mol
* C/C=C(/O)SC(=O)N=C(C)C, activation energy 83.0 kcal/mol   energy change +0.3 kcal/mol